Isomers by computed energy, kcal/mol (gas phase, electronic energies; best shapes found; from a machine-learned potential, ±0.6 kcal/mol)

O=CC#CC(=O)Br < O=C=C=C(Br)C=O < O=CC1=C(Br)C1=O < O=C=C=C=C(O)Br
0.0, 0.1, 13.3, 21.4

C/C=C(S)/C(=N\N)NC < CCC(=S)/C(=N\N)NC < CCC(=S)/C(=N\C)NN < CC/C(S)=C(/N=N)NC
0.0, 0.4, 3.1, 9.7

C=C(SC)C(=N)N < C=C([S-])C(=[NH2+])NC < CSC1(C)N=C1N < CSC1(C)NC1=N
0.0, 8.3, 22.8, 28.8

CNC1=CSSC(N)(NO)C1 < C=C(CSS/C(N)=N\O)NC < C=C(CSS)N(C)/C(N)=N\O
0.0, 0.8, 5.3

C=NOC1N/C1=N\N(C)C < C[N+]1(C)C=C([NH-])N1CN=O < CN(C)N(CN=O)C1=CN1
0.0, 28.4, 47.6

C=C[C@@]12N=C[C@@H](N[C@H]1C)O2 < C=CC1(C=C)N=CC(N)O1 < C=C=C1N=C[C@H](O)N[C@H]1C < C=C=C1O[C@@H](C=N)N[C@H]1C
0.0, 2.7, 13.2, 20.4

N[C@@H]1OC[C@@](O)(CF)OC1=O < NC(OCC(=O)CF)C(=O)O < NC(O/C=C(\O)CF)C(=O)O < N=CC(=O)OC(O)(CO)CF < NC1=C(O)OC(O)(CF)CO1
0.0, 5.7, 8.0, 8.6, 18.6

C[C@@H]1C[SiH2]C[Si@@]1(C)F < CC1(C)C[SiH2]C[SiH]1F < C[SiH](F)C1(C)C[SiH2]C1 < C[Si@H]1C[C@@](C)([SiH2]F)C1 < C=C(C)C[SiH2][SiH](C)F
0.0, 11.3, 30.2, 31.4, 35.3

BC1=N/C(=C(/N)SC)CC1=O < BC1=COCC(C(=N)SC)=N1 < B/C(C=O)=N/C(=C)C(=N)SC < BC(=C\[O-])/N=C(/C)C(=N)[S+]=C
0.0, 11.0, 32.1, 51.7

C=C=C1C(C)CCN1C < C=C/C(=N\C)C(C)C=C < C=CCCN(C)C#CC
0.0, 1.2, 24.0